Loss of acetaldehyde, calculated (electronic energies, gas phase; products apart; closed-shell steps only; machine-learned potential)

reaction energy in kcal/mol
C/N=C(\S)CC(C)O → C=C(S)NC.CC=O: 24.7 ± 0.6
CCC(=O)OC(C)Cl → CC=O.CCC(=O)Cl: 19.1 ± 0.6
C=CO[C@H](CC)[C@@](C)(N)CO → C/C=C/C(C)(N)CO.CC=O: 3.1 ± 0.8
C=CO[C@H](CC)[C@@](C)(N)CO → C/C=C\C(C)(N)CO.CC=O: 7.0 ± 0.8
C[C@@H](C=O)S[C@H](C)O → CC(S)C=O.CC=O: 14.9 ± 0.6
C=CON1[SiH2]OC(F)C1=S → CC=O.FC1=[O+][SiH2]N=C1[S-]: 0.3 ± 0.7
C=COC(=C)C=C → C#CC=C.CC=O: 22.3 ± 0.3
C=C(OC)OC(C)OC → C=C(OC)OC.CC=O: 11.0 ± 0.4
C=C(C)C1(S)OCCO1 → C=C(C)C(=O)S.CC=O: -2.7 ± 0.6
CCO[C@](C)(CS)C[C@H](C)N → CC=O.C[C@@H](CS)C[C@H](C)N: 4.1 ± 0.8
CC(O)/C=C/CO → C=CCO.CC=O: 15.4 ± 0.3
C/N=C(\S)CC(C)O → C/N=C(/C)S.CC=O: 16.8 ± 0.6